Reactions found by calculation (electronic energies, gas phase; relative to the pair in contact; products in contact; machine-learned potential)

N=CC[O:1][CH3:2].[Br-:3]>>N=CC[O-:1].[CH3:2][Br:3]
broken O1–C2; formed C2–Br3
ΔE = +39.5 ± 0.4 kcal/mol; barrier 41.7 ± 0.5 kcal/mol

C(=[NH:1])[CH2:2][O:3][CH3:4].[Br-]>>C([NH:1][CH2:4][OH:3])=[CH2:2].[Br-]
broken C2–O3, C4–H5; formed N1–C4, O3–H5
ΔE = -16.3 ± 0.4 kcal/mol; barrier 73.2 ± 0.4 kcal/mol

C(=[NH:1])[CH2:2][O:3][CH3:4].[Br-]>>C([NH2:1])=[CH2:2].[Br-].[O:3]=[CH2:4]
broken C2–O3, C4–H5; formed N1–H5
ΔE = -0.4 ± 0.4 kcal/mol; barrier 80.9 ± 2.0 kcal/mol

C[O:3][CH2:1]C=[NH:2].[Br-:4]>>C(=[CH2:1])[N-:2][Br:4].C[OH:3]
broken C1–O3, N2–H5; formed N2–Br4, O3–H5
ΔE = +51.3 ± 0.5 kcal/mol; barrier 85.6 ± 0.5 kcal/mol

C[O:3][CH2:2][CH:1]=N.[Br-]>>C[OH:3].N=[C:1]=[CH2:2].[Br-]
broken C1–H4, C2–O3, C2–H5; formed C2–H4, O3–H5
ΔE = +12.4 ± 0.5 kcal/mol; barrier 86.3 ± 0.4 kcal/mol